Computed reactions and their energies (gas phase, electronic energies; products in contact; machine-learned potential, ±0.6 kcal/mol)

N#C[CH-]Cc1ccccc1

| product | reaction energy (kcal/mol) |
|---|---|
| N#CCCc1[c-]cccc1 | 16.5 |
| N#C[C@@H]1CC2=C[CH-]C=C[C@H]21 | 36.6 |
| N#CC[CH-]c1ccccc1 | 0.7 |
| N#CC1C[C-]2C=CC1C=C2 | 53.3 |

N#C[CH-]CC(=O)O

| product | reaction energy (kcal/mol) |
|---|---|
| N=C=CCC(=O)[O-] | 13.0 |
| [CH2-]C(C#N)C(=O)O | 38.9 |
| C=CC#N.O=[C-]O | 38.8 |
| N#CC/C=C(/[O-])O | 3.4 |